Ring opening: 15 computed examples (electronic energies, gas phase; closed-shell steps only)

(barrier, reaction energy; eV)
ClC#COC12C=CN1C2 | ClC#COC1=CC=NC1 | 0.84 ± 0.03 | -2.38 ± 0.03
N=C1C=C(S)N1 | N=C=CC(=N)S | 0.74 ± 0.02 | -0.38 ± 0.02
CC/C(C)=C\C1CN1 | C=[NH+][CH-]/C=C(/C)CC | 1.75 ± 0.03 | 0.65 ± 0.02
CC([BH2-][N+]1=CP(C)C1Cl)=C=N | C/P=C/[N+]([BH2-]C(C)=C=N)=C\Cl | 1.55 ± 0.04 | 0.26 ± 0.03
CSC1=C[C@@H]2CC(=C1)O[C@@H]2F | C=C1C=C(SC)C=CC(F)O1 | 0.68 ± 0.03 | -1.31 ± 0.04
FC1(C2C=NO2)CC1 | O=N/C=C\C1(F)CC1 | 1.72 ± 0.03 | 0.05 ± 0.09
C[C@@H]1[C@H](F)N1C1=N[C@@H]1N | C[C@@H]1[C@H](F)N1[C]/N=C/N | 1.07 ± 0.03 | 0.33 ± 0.03
NC1=CC(Cl)N1 | N=C(N)/C=C/Cl | 1.03 ± 0.02 | -0.90 ± 0.02
CC1=C(OC(=O)Cl)CO1 | C=C(OC(=O)Cl)C(C)=O | 1.22 ± 0.03 | -1.29 ± 0.03
CS[C@@H](F)[C@@H]1OP1 | CSC(F)/C=[O+]\[PH-] | 1.75 ± 0.09 | 1.27 ± 0.02
CN(C)[C@@]12NC[C@@H](N1)S2 | CN(C)C1=[NH+]C([S-])CN1 | 0.09 ± 0.03 | -0.63 ± 0.03
OCC1(P)CS1 | [CH2-]/[S+]=C(\P)CO | 2.53 ± 0.02 | 1.53 ± 0.02
C[C@@]1(Br)O[C@@H]1C#N | C/C(Br)=[O+]\[CH-]C#N | 2.20 ± 0.09 | 1.69 ± 0.02
CS[C@@H](F)[C@@H]1OP1 | CSC(F)/C=[PH+]/[O-] | 1.72 ± 0.09 | -0.33 ± 0.02
CCC1=CCC1=C=S | C=CC(=C=C=S)CC | 1.49 ± 0.03 | -0.11 ± 0.02